Calculated reactions (electronic energies, gas phase; closed-shell steps only; machine-learned potential)

Reactant: CCC(/C=C\OC)CC
Product: C=C.CC/C=C\COC
Barrier: 272 ± 2 kJ/mol

Reactant: CCC(/C=C\OC)CC
Product: C=CC(CC)CC.C=O
Barrier: 344 ± 9 kJ/mol

Reactant: CCC(/C=C\OC)CC
Product: CCC(CC)C(C)C=O
Barrier: 344 ± 2 kJ/mol

Reactant: CCC(/C=C\OC)CC
Product: CC[C@@H]1CC[C@H](OC)C1
Barrier: 429 ± 2 kJ/mol

Reactant: CC(N)([O-])C(F)(F)F
Product: CC(N)=O.F[C-](F)F
Barrier: 74 ± 2 kJ/mol

Reactant: CC(N)([O-])C(F)(F)F
Product: CC(=N)C([O-])(F)F.F
Barrier: 143 ± 2 kJ/mol

Reactant: CC(N)([O-])C(F)(F)F
Product: C=C([O-])C(F)(F)F.N
Barrier: 167 ± 2 kJ/mol

Reactant: CC(N)([O-])C(F)(F)F
Product: C.N=C([O-])C(F)(F)F
Barrier: 189 ± 2 kJ/mol

Reactant: CNN(C)CCOC
Product: C=N.CNCCOC
Barrier: 282 ± 2 kJ/mol

Reactant: CNN(C)CCOC
Product: C=NCCOC.CN
Barrier: 302 ± 2 kJ/mol

Reactant: CNN(C)CCOC
Product: C=COC.CNNC
Barrier: 308 ± 2 kJ/mol

Reactant: CC/P(=[O+]/C)=C(/C)[S-]
Product: C=O.CC/P=C(\C)S
Barrier: 205 ± 2 kJ/mol

Reactant: CC/P(=[O+]/C)=C(/C)[S-]
Product: C=C(S)P(CC)OC
Barrier: 239 ± 2 kJ/mol

Reactant: CC/P(=[O+]/C)=C(/C)[S-]
Product: C/C=P/OC.CC=S
Barrier: 246 ± 2 kJ/mol

Reactant: CC/P(=[O+]/C)=C(/C)[S-]
Product: COP1CCC1(C)S
Barrier: 298 ± 2 kJ/mol

Reactant: CC[C@@]1(C)C[C@@H]([SiH3])C(=O)N1
Product: C/C=C(\C)CC([SiH3])C(=N)O
Barrier: 319 ± 3 kJ/mol

Reactant: CC[C@@]1(C)C[C@@H]([SiH3])C(=O)N1
Product: C=C(CC)CC([SiH3])C(N)=O
Barrier: 330 ± 3 kJ/mol

Reactant: CC[C@@]1(C)C[C@@H]([SiH3])C(=O)N1
Product: C/C=C(/C)CC([SiH3])C(N)=O
Barrier: 343 ± 3 kJ/mol

Reactant: CC[C@@]1(C)C[C@@H]([SiH3])C(=O)N1
Product: CCC(C)(CC=[SiH2])NC=O
Barrier: 354 ± 3 kJ/mol

Reactant: CC[C@@]1(C)C[C@@H]([SiH3])C(=O)N1
Product: CC/C(C)=C/C([SiH3])C(N)=O
Barrier: 366 ± 3 kJ/mol

Reactant: CC[C@@]1(C)C[C@@H]([SiH3])C(=O)N1
Product: CC.CC1=NC(=O)C([SiH3])C1
Barrier: 420 ± 3 kJ/mol

Reactant: CC[C@@]1(C)C[C@@H]([SiH3])C(=O)N1
Product: CC/C(C)=N/C(=O)C(C)[SiH3]
Barrier: 452 ± 3 kJ/mol

Reactant: C[C@@H]1CC[C@H]2O[C@@]12C
Product: C=C1[C@H](C)CC[C@H]1O
Barrier: 249 ± 1 kJ/mol

Reactant: C[C@@H]1CC[C@H]2O[C@@]12C
Product: C[C@@H]1CC=C[C@@]1(C)O
Barrier: 267 ± 1 kJ/mol

Reactant: C[C@@H]1CC[C@H]2O[C@@]12C
Product: C[C@@H]1CCC(=O)[C@H]1C
Barrier: 272 ± 8 kJ/mol

Reactant: C[C@@H]1CC[C@H]2O[C@@]12C
Product: C=CCC(C)C(C)=O
Barrier: 319 ± 1 kJ/mol